Calculated reaction energies (gas phase, no zero-point energy; products apart; closed-shell steps only; ±3 kJ/mol)

N#CC/C=C/C[SiH3]

| product | reaction energy (kJ/mol) |
|---|---|
| N#CCCC1C[SiH2]1 | 40 |
| [SiH3]CC1C=CC=N1 | 5 |
| C#CC[SiH3].C=C=N | 256 |


C/N=C(\Br)CN

| product | reaction energy (kJ/mol) |
|---|---|
| Br.C/N=C1/CN1 | 187 |
| CN/C(Br)=C/N | 38 |


C=C(C)N(C)/C=C/CC

| product | reaction energy (kJ/mol) |
|---|---|
| C#CCC.CN=C(C)C | 128 |
| C=C1CC(CC)CN1C | -65 |
| C/C=C/C=N\C.C=CC | 86 |


C/N=C\C(C#CN)=N\C=O

| product | reaction energy (kJ/mol) |
|---|---|
| C/N=C\C1=C=C(N)OC=N1 | 13 |
| C/N=C\C(=C=CN)N=C=O | -74 |
| C/[NH+]=C\C(=C=C=N)/N=C\[O-] | 65 |
| C=NC1C(=C/N)/C1=N\C=O | 9 |
| NC=C=C=NC=O.[C-]#[N+]C | 71 |